Isomers, calculated energies in kcal/mol (electronic energies, gas phase; best shapes found; ±0.5 kcal/mol)

isomer,energy
CC1CS[SiH2]C1=O,0.0
CC1(C)S[SiH2]C1=O,7.4
CC(C)=C1O[SiH]1S,7.4
C=C(C)/C=[O+]/[SiH2][S-],9.3
C=C(C)C(=O)[SiH2]S,11.8
CC1(C)C(=O)[SiH]1S,33.1
CC1=C([SiH2]S)OC1,34.3
C=C(C)/C(O)=[SiH]\S,38.1